Addition, calculated barrier (electronic energies, gas phase; relative to the pair in contact)

barrier in kcal/mol
ClC1=[C-]C1.F | FC1C[C-]1Cl | 19.0 ± 0.3
C=C=Cc1ccncc1.[CH2+]OC | C=C([CH+]c1ccncc1)COC | 0.6 ± 0.8
O.[N-]=C=NCc1ccco1 | N#CNCC1(O)C=C[CH-]O1 | 40.5 ± 0.7
C=[N+]([O-])[O-].N#CCCN=C=O | N#CCC/N=C(/[O-])C[N+](=O)[O-] | 6.3 ± 0.8